Isomers by computed energy, kJ/mol (gas phase, no zero-point energy; best shapes found; machine-learned potential)

isomer,energy
C/N=P\F,0
FP1CN1,48 ± 1
[CH2-]/[NH+]=P/F,144 ± 1

isomer,energy
S/C=C1\C[C@H]2C[C@H](C2)[SiH2]1,0
S/C=C1\C[C@@H]2CC[C@@H]2[SiH2]1,8 ± 3
C=C/C=C\[SiH2]C(=C)CS,54 ± 3
C=C(CS)[SiH2]C1C=CC1,102 ± 3

isomer,energy
C=C(C(=O)O)C(C)CC,0
C/C=C(/C)C(=O)OCC,30 ± 2
CC[C@@H](C)[C@@]1(C)OC1=O,93 ± 2

isomer,energy
C/N=C/C(O)=C(\C)O,0
CC(O)/C(O)=C\C=N,22 ± 2
C=NC/C(O)=C(\C)O,50 ± 2
C/C(O)=C(/O)C1CN1,76 ± 2
C=[NH+][CH-]/C(O)=C(\C)O,154 ± 2

isomer,energy
CCN/C=N/C(C)Cl,0
CCN(C=N)C(C)Cl,4 ± 2
CC/N=C/NC(C)Cl,7 ± 2

isomer,energy
CC[C@@H](F)[C@@H](F)C1=NCN=C1,0
C[C@@H]1[C@@H](F)[C@@H](F)C2=NCN[C@H]21,28 ± 3
C[C@H]1[C@@H]2NCNC2=C(F)[C@@H]1F,40 ± 3
C=N[C@H]1C(=N)[C@H](C)[C@@H](F)[C@H]1F,48 ± 3
C[C@H]1C2=C([N-]C[NH2+]2)[C@H](F)[C@@H]1F,183 ± 3